Loss of ketene, calculated (gas phase, electronic energies; products apart; closed-shell steps only; from a machine-learned potential, ±0.03 eV)

(reaction energy, barrier; eV)
CN(C)C(=O)CC=O → C=C=O.CN(C)C=O: 0.99, 2.28
CC(=O)OCN(C)C(C)=O → C=C=O.CC(=O)N(C)CO: 1.64, 3.35
CSCC(=O)N(C)CCC(C)=O → C=C=O.CCN(C)C(=O)CSC: 1.28, 3.99
CC(=O)N(C)COC(F)(F)F → C=C=O.CNCOC(F)(F)F: 1.66, 3.29
CC(=O)N(C)CC(F)(F)F → C=C=O.CNCC(F)(F)F: 1.77, 3.29
CC(=O)NCC(=O)N(C)C → C=C=O.CN(C)C(=O)CN: 1.91, 3.30